Isomers, calculated energies in kJ/mol (gas phase, no zero-point energy; best shapes found)

| isomer | energy |
|---|---|
| CC(=P)N/C=C(/C)F | 0 |
| CC(=P)N/C=C(\C)F | 15 ± 2 |
| C=C(F)C(N)C(C)=P | 36 ± 2 |
| C=C(F)C(N)C(=C)P | 52 ± 2 |
| C=C(F)[C@@H]1N[C@]1(C)P | 81 ± 2 |
| C=C(F)[CH-]/[NH+]=C(/C)P | 128 ± 2 |

| isomer | energy |
|---|---|
| CCC(=S)C1=NOCCC1=N | 0 |
| C=CC(=N)/C(=N\O)C(=S)CC | 34 ± 3 |
| C=C/C(N)=C(/N=O)C(=S)CC | 45 ± 3 |

| isomer | energy |
|---|---|
| CC1=N[C@@H](C)O[C@@H]1C | 0 |
| C=C1N[C@@H](C)O[C@@H]1C | 48 ± 2 |
| C/C=C(/C)NCC=O | 73 ± 2 |
| C=COC(C)C(C)=N | 93 ± 2 |
| CC1=NC[CH-][OH+]C1C | 398 ± 2 |

| isomer | energy |
|---|---|
| CC=C=N[Si](C)(S)Cl | 0 |
| CC=C=N[SiH](Cl)CS | 125 ± 2 |
| C[C@@H](C#N)[Si@@H](S)CCl | 139 ± 2 |
| CC=C=NC[SiH](S)Cl | 149 ± 2 |
| CCC#[N+][SiH]([S-])CCl | 167 ± 2 |
| CC=C=N[SiH](S)CCl | 181 ± 2 |
| CC#CN[SiH](S)CCl | 234 ± 2 |

| isomer | energy |
|---|---|
| CC/N=C/C1CC=C1N | 0 |
| CCN/C=C/CC=C=N | 27 ± 3 |
| CCN[C@@H]1[C@@H]2C=C[C@]12N | 133 ± 3 |
| CC[N-]/C=C/CC=C=[NH2+] | 232 ± 9 |

| isomer | energy |
|---|---|
| NC(=S)C1=NOCC1 | 0 |
| NC(=S)C1(N=O)CC1 | 127 ± 2 |
| C=C(CN=O)C(N)=S | 130 ± 2 |
| N=C(S)C1(N=O)CC1 | 193 ± 2 |

| isomer | energy |
|---|---|
| C=CC(C)(Cl)C#CC#N | 0 |
| C=CCC(Cl)=C=CC#N | 3 ± 3 |
| C/C=C\C(Cl)C#CC#N | 7 ± 3 |
| C[C@@H]1C[C@@]1(Cl)C#CC#N | 22 ± 3 |
| C[C@@]12C[C@@]1(Cl)C2=C=C=N | 201 ± 3 |
| C[C@@H]1[C@@H]2C(=C=C=N)[C@]12Cl | 211 ± 3 |

| isomer | energy |
|---|---|
| CC1(F)CCC=C1PBr | 0 |
| CC1(F)CCC(P)=C1Br | 76 ± 3 |
| C[C@@]1(F)CC[C@@H](Br)C1=P | 80 ± 3 |
| C[C@@]1(F)CC=C[C@@]1(P)Br | 92 ± 3 |
| C[C@@]1(F)CC[C@@H]2P[C@@]21Br | 96 ± 3 |

| isomer | energy |
|---|---|
| CC1=C(CF)C(=N)N(C)C1 | 0 |
| C=C1CN(C)C(N)=C1CF | 44 ± 3 |
| CNC/C(C)=C(\C#N)CF | 61 ± 3 |
| C/C(=C\CF)CN(C)C#N | 88 ± 3 |
| CC1=C[NH+](C)C([NH-])=C1CF | 148 ± 3 |

| isomer | energy |
|---|---|
| CC1=CC[C@@H]2[C@H](C)CO[C@]12C | 0 |
| CC1=C(C)[C@@H]([C@H](C)C=O)CC1 | 9 ± 2 |
| C=C1[C@@H]2CC[C@@]1(C)[C@H](O)[C@H]2C | 17 ± 2 |
| CC/C(C)=C(C)\C=C(/C)C=O | 63 ± 2 |